Loss of ethylene: 12 computed examples (electronic energies, gas phase; products apart, ions in contact; closed-shell steps only)

barrier, reaction energy in kcal/mol
C/[O+]=C/CCO>>C=C.COC=[OH+]  39.1 ± 0.2  +10.5 ± 0.2
CCOC(C)=C=C(Br)C(N)=O>>C=C.CC(=O)/C=C(/Br)C(N)=O  46.2 ± 0.8  -0.1 ± 0.8
C=C1[C@H](O)P(C)[C@H]1CC>>C=C.CC1=CP(C)C1O  62.4 ± 0.6  +25.3 ± 0.6
CCC(C)=C=N[SiH3]>>C=C.CC#CN[SiH3]  64.6 ± 0.5  +39.2 ± 0.5
CCO[C@H]1C[C@H]([SiH3])O1>>C=C.O[C@H]1C[C@H]([SiH3])O1  70.0 ± 0.6  +18.8 ± 0.6
CCOC(C)(S)C(C)=O>>C=C.CC(=O)C(C)(O)S  70.9 ± 0.7  +14.4 ± 0.6
C=C(CC)C(C)PCC>>C=C.C=C(CC)C(C)P  72.2 ± 0.6  +28.7 ± 0.6
CC[C@](S)(C(=O)NC)[C@@H](F)Br>>C=C.CN/C(O)=C(\S)C(F)Br  73.3 ± 0.8  +43.4 ± 0.8
CCOCC1CCO1>>C=C.OCC1CCO1  73.3 ± 0.3  +16.5 ± 0.3
CCC/C(C)=C(/N)NC>>C=C.CNC(N)=C(C)C  79.3 ± 2.1  +25.8 ± 0.6
CC(=N)CCF>>C=C.CC(=N)F  82.5 ± 0.4  +17.1 ± 0.4
C=CC=[NH2+]>>C#[NH+].C=C  100.7 ± 0.3  +53.0 ± 0.3